Loss of ethylene: 6 computed examples (gas phase, electronic energies; closed-shell steps only; ±3 kJ/mol)

(barrier; kJ/mol)
C#CC(C=O)(CC)CS → C=C.C=C=C(C=O)CS: 230
CCN(C)N=O → C/N=N/O.C=C: 254
C=C(C)C(N)/C(CC)=N/CC → C=C.C=C(C)C(N)C(=N)CC: 295
C=C1OC(C)=CC1(C)CC → C=C.C=C1OC(C)C=C1C: 255
C=C=C(N)C(CC)OCC → C=C.C=C=C(N)C(O)CC: 296
CCOC(O)(SC)SC → C=C.CSC(O)(O)SC: 290